Computed reactions, easiest found (gas phase, electronic energies; relative to separate molecules; products apart, ions in contact; closed-shell steps only)

Start: N#Cc1ccc([SiH2]Cl)cc1
- N#Cc1cccc([SiH2]Cl)c1: barrier 403 ± 3 kJ/mol, reaction energy -1 ± 3 kJ/mol

Start: C=C=C(C)CO.CN1CC1(C)P
- C=C[C@@](C)(CO)P[C@@]1(C)CN1C: barrier 174 ± 4 kJ/mol, reaction energy -139 ± 4 kJ/mol  (addition)

Start: C=C(C)/N=C(/S)CC
- C=C(C)NC(=S)CC: barrier 114 ± 2 kJ/mol, reaction energy -37 ± 2 kJ/mol  ([1,3] hydrogen shift)

Start: NC#CC1(F)COCC1=O
- N=C=C1[C@]2(F)COC[C@]12O: barrier 195 ± 3 kJ/mol, reaction energy 68 ± 3 kJ/mol
- F.NC#CC1=COCC1=O: barrier 228 ± 3 kJ/mol, reaction energy -25 ± 3 kJ/mol  (loss of hydrogen fluoride)
- F.N=C=C=C1COCC1=O: barrier 233 ± 3 kJ/mol, reaction energy 39 ± 3 kJ/mol  (loss of hydrogen fluoride)
- N=C=CC1(F)COCC1=O: barrier 308 ± 3 kJ/mol, reaction energy -57 ± 3 kJ/mol
- NC#CC1(F)COC=C1O: barrier 345 ± 3 kJ/mol, reaction energy 31 ± 3 kJ/mol  ([1,3] hydrogen shift)
- COCC(=O)C(F)=C=C=N: barrier 355 ± 9 kJ/mol, reaction energy 71 ± 3 kJ/mol

Start: COCO/C(C)=[NH+]\C1=CC(=O)C=CC1=O
- C=O.CO/C(C)=[NH+]\C1=CC(=O)C=CC1=O: barrier 282 ± 4 kJ/mol, reaction energy 26 ± 4 kJ/mol  (loss of formaldehyde)

Start: C/C(S)=C(\N)O.PC1C=CC1
- C[C@@](S)(C(N)=O)[C@@H]1CC[C@H]1P: barrier 69 ± 3 kJ/mol, reaction energy -203 ± 3 kJ/mol
- C[C@@](S)(C(=N)O)[C@H]1C[C@@H](P)C1: barrier 115 ± 3 kJ/mol, reaction energy -147 ± 3 kJ/mol  (addition)
- CC(=S)[C@@](N)(O)[C@@H]1CC[C@H]1P: barrier 116 ± 3 kJ/mol, reaction energy -106 ± 3 kJ/mol  (addition)
- CC(=S)[C@@](N)(O)[C@H]1C[C@H](P)C1: barrier 119 ± 3 kJ/mol, reaction energy -105 ± 3 kJ/mol  (addition)
- C[C@@](S)(C(=N)O)[C@@H]1CC[C@H]1P: barrier 132 ± 3 kJ/mol, reaction energy -148 ± 3 kJ/mol  (addition)
- C[C@@](S)(C(=N)O)[C@H]1CC[C@H]1P: barrier 161 ± 3 kJ/mol, reaction energy -135 ± 3 kJ/mol  (addition)
- C/C(S)=C(\N)O[C@@H]1CC[C@@H]1P: barrier 218 ± 3 kJ/mol, reaction energy -59 ± 3 kJ/mol  (addition)
- C/C(S)=C(\N)O[C@H]1C[C@H](P)C1: barrier 227 ± 3 kJ/mol, reaction energy -61 ± 3 kJ/mol  (addition)